Calculated barriers (electronic energies, gas phase; ±0.6 kcal/mol)

CC1=[N:1][S:2][CH:3]([OH:4])CO1>>C/C(OC[CH:3]=[O:4])=[NH+:1]/[S-:2]
broken S2–C3, O4–H5; formed N1–H5
activation energy 51.7 kcal/mol

CC1=N[S:1][CH:2]([OH:3])CO1>>C/C(=N/[SH:1])OC[CH:2]=[O:3]
broken S1–C2, O3–H4; formed S1–H4
activation energy 53.3 kcal/mol

CC1=N[S:1]C(O)[CH2:2][O:3]1>>C/C(=N/[S+:1]1C(O)[CH2:2]1)[O-:3]
broken C2–O3; formed S1–C2
activation energy 55.3 kcal/mol

C[C:1]1=N[S:2][CH:3]([OH:4])CO1>>C[CH:1](N=[S:2])OC[CH:3]=[O:4]
broken S2–C3, O4–H5; formed C1–H5
activation energy 64.3 kcal/mol

OC1COC([CH3:1])=[N:2]S1>>OC1COC(=[CH2:1])[NH:2]S1
broken C1–H3; formed N2–H3
activation energy 72.7 kcal/mol